Calculated reaction energies (electronic energies, gas phase; products apart; closed-shell steps only; machine-learned potential)

Reactions of C=C/C(C)=C(/C)OC
  COC1(C)CC=C1C   energy change +7.8 ± 0.3 kcal/mol
  C=C(OC)/C(C)=C\C   energy change -1.6 ± 0.3 kcal/mol
  C=CC(C)(C)C(C)=O   energy change -20.8 ± 0.3 kcal/mol

Reactions of C=N[C@](C)(C=S)[C@@H](C)CC
  C/C=C/C.C=N/C(C)=C/S   energy change +16.6 ± 0.7 kcal/mol
  CC[C@H](C)[C@H]1SCN=C1C   energy change -31.1 ± 0.7 kcal/mol
  C/C=C/C.C/N=C(/C)C=S   energy change +17.7 ± 0.7 kcal/mol
  C=NC(=C)C(C)CC.C=S   energy change +23.5 ± 0.7 kcal/mol

Reactions of CO[C@@H]1C[C@@](C)(CF)C1
  CO[C@H]1CC[C@](C)(F)C1   energy change -23.2 ± 0.6 kcal/mol
  COC(C)/C=C(/C)CF   energy change -1.6 ± 0.6 kcal/mol
  C=C(CF)CC(C)OC   energy change -0.9 ± 0.6 kcal/mol

Reactions of C=C/C(=N\C)C(N=O)N(C)O
  CN=C=CCO/N=C/N(C)O   energy change -2.3 ± 0.8 kcal/mol
  C=CC(/C=N\O)=N\C.C=NO   energy change -8.0 ± 0.8 kcal/mol
  C/N=C1/C(N(C)O)=NOC1C   energy change -35.9 ± 0.8 kcal/mol
  C=C/C(=N\C)C(N=C)N=O.O   energy change -20.1 ± 0.8 kcal/mol
  C=CC(=N\C)/C(=N/O)N(C)O   energy change -19.4 ± 0.8 kcal/mol